Partners for OCCC1CS1: lowest calculated barriers found (electronic energies, gas phase; reactants and products apart; closed-shell steps only)

phosphaethene: CPOCCC1CS1, barrier 110 ± 2 kJ/mol, ΔE -150 ± 2 kJ/mol
nitrone: C=CCCO.C=[N+](C)O[S-], barrier 148 ± 3 kJ/mol, ΔE 184 ± 3 kJ/mol
formic acid: OC(O)OCCC1CS1, barrier 153 ± 3 kJ/mol, ΔE -10 ± 3 kJ/mol
hydrogen fluoride: OCCC(F)CS, barrier 192 ± 2 kJ/mol, ΔE -47 ± 2 kJ/mol
cyclopentadiene: OCC[C@@]1([C@@H]2C=CCC2)CS1, barrier 216 ± 3 kJ/mol, ΔE -89 ± 3 kJ/mol
1-methoxybutadiene: C=C/C=C(/CC(S)CCO)OC, barrier 254 ± 9 kJ/mol, ΔE -82 ± 4 kJ/mol